Easiest reactions found, calculated (gas phase, no zero-point energy; products apart)

reactant: CCC1N=CC(C)=C(S)O1
product: CC/C=N\C=C(\C)C(=O)S
barrier: 16.6 ± 0.7 kcal/mol
reaction energy: 3.1 ± 0.7 kcal/mol

reactant: CCC1N=CC(C)=C(S)O1
product: CCC1=NC=C(C)C(S)O1
barrier: 47.4 ± 0.7 kcal/mol
reaction energy: -5.3 ± 0.7 kcal/mol

reactant: CCC1N=CC(C)=C(S)O1
product: CC[C@H]1N=C[C@H](C)C(=S)O1
barrier: 52.9 ± 0.7 kcal/mol
reaction energy: -2.9 ± 0.7 kcal/mol

reactant: CCC1N=CC(C)=C(S)O1
product: C=C.CC1=C(S)OC=NC1
barrier: 65.8 ± 0.7 kcal/mol
reaction energy: 29.6 ± 0.7 kcal/mol

reactant: CCC1N=CC(C)=C(S)O1
product: C[C@H]1[C@@H]2N=C[C@@]1(C)[C@@H](S)O2
barrier: 73.0 ± 2.1 kcal/mol
reaction energy: 2.8 ± 0.7 kcal/mol